Calculated reactions, lowest barriers found (electronic energies, gas phase; products apart; closed-shell steps only; machine-learned potential)

reaction, barrier, reaction energy (kcal/mol)
C=CCOCC1OCC1=N>>C=CCOCC=C=N.C=O  57.4 ± 2.1  17.6 ± 0.7
C=CCOCC1OCC1=N>>C=C=N.C=CCOCC=O  57.9 ± 2.1  12.2 ± 0.7
C=CCOCC1OCC1=N>>C=CCOCCOCC#N  86.4 ± 0.7  -15.5 ± 0.7
C=CCOCC1OCC1=N>>C=CCOCC(C#N)OC  88.2 ± 0.7  -16.0 ± 0.7
C=CCOCC1OCC1=N>>C=CCOCC1OC=C1N  90.6 ± 0.7  7.5 ± 0.7
CCC(C)(O)CC#CO>>CCC1(C)C/C(=C\O)O1  70.5 ± 0.4  -12.1 ± 0.4
CCC(C)(O)CC#CO>>C=C(CC)CC#CO.O  70.8 ± 0.4  17.6 ± 0.4
CCC(C)(O)CC#CO>>CCC1(C)CC=C(O)O1  71.8 ± 0.4  -38.1 ± 0.4
CCC(C)(O)CC#CO>>C.CCC(=O)CC#CO  89.2 ± 0.4  10.6 ± 0.4
CCC(C)(O)CC#CO>>CC.CC(=O)CC#CO  89.3 ± 0.4  12.5 ± 0.4
CC[C@@H]1NC(=O)[C@@H]1C>>CC=C=O.CCC=N  53.5 ± 0.6  36.7 ± 0.6
C=C(NC)C(CC)OC>>C=O.CC/C=C(/C)NC  54.0 ± 0.6  14.9 ± 0.6
C=C(NC)C(CC)OC>>C=C.CN/C(C)=C\OC  61.5 ± 0.6  30.6 ± 0.6
C=C(NC)C(CC)OC>>CCC(OC)/C(C)=N\C  64.8 ± 0.6  1.1 ± 0.6
C=C(NC)C(CC)OC>>C=C([NH2+]C)[C-](CC)OC  79.5 ± 0.6  62.2 ± 0.6
C=C(NC)C(CC)OC>>C[NH2+][C-]1CCCC1OC  88.4 ± 0.6  48.6 ± 0.6
N=c1ccsn1F>>N=C1N=S=CC1F  19.3 ± 0.6  -28.6 ± 0.5
N=c1ccsn1F>>N=C1C=CS(F)=N1  19.5 ± 2.1  -29.6 ± 0.5
N=c1ccsn1F>>N=C1C(C=S)N1F  47.7 ± 2.1  33.0 ± 0.5
N=c1ccsn1F>>N=C1C2[CH-][S+](F)N12  58.5 ± 0.5  34.7 ± 0.5
N=c1ccsn1F>>FN1N/C1=C/C=S  62.4 ± 0.5  42.3 ± 0.5
CCC(OC)(OC)SC>>CC=C(OC)OC.CS  46.9 ± 0.6  21.9 ± 0.6
CCC(OC)(OC)SC>>C/C=C(\OC)SC.CO  63.1 ± 0.6  20.1 ± 0.6
CCC(OC)(OC)SC>>CCC(=S)OC.COC  79.4 ± 0.6  12.2 ± 0.6
CNO[C@@]12NN1[C@@H]2C>>C/C=N/C(=N)ONC  18.7 ± 0.6  -64.5 ± 0.6
CNO[C@@]12NN1[C@@H]2C>>CC=N.CNOC#N  52.4 ± 0.6  -34.6 ± 0.6
CN1C(=S)C1CF>>C/N=C1\SC1CF  28.0 ± 2.1  -11.1 ± 0.5
CN1C(=S)C1CF>>C=NC(C=S)CF  56.8 ± 0.5  -9.0 ± 0.5
CN1C(=S)C1CF>>C/N=C(\C=S)CF  65.2 ± 0.5  -9.3 ± 0.5
CN1C(=S)C1CF>>C/N=C(/C=S)CF  72.7 ± 2.1  -11.8 ± 0.5
CN1C(=S)C1CF>>C=C1C(=S)N1C.F  75.2 ± 0.5  18.6 ± 0.5
C=C=NC(=C)C=C>>C=C=CCCC#N  34.1 ± 0.5  -15.3 ± 0.5
C=C=NC(=C)C=C>>C=CC1=NC(=C)C1  35.5 ± 0.5  -5.0 ± 0.5
C=C=NC(=C)C=C>>C=C=NC1=CCC1  44.6 ± 0.5  8.0 ± 0.5
C=C=NC(=C)C=C>>C=C[C-]1CCC#[N+]1  52.7 ± 0.5  35.0 ± 2.1
C=C=NC(=C)C=C>>C#C/N=C(\C)C=C  56.1 ± 0.5  5.6 ± 0.5
CO[C@@]1(C(C)C)CC[C@@H]1O>>CCC(C=O)(OC)C(C)C  79.3 ± 0.4  -11.0 ± 0.4
C=CCN(C=S)OC(N)N>>C=CCN(O)C=S.N=CN  23.8 ± 0.7  6.9 ± 0.7
C=CCN(C=S)OC(N)N>>C=CCS/C=N\OC(N)N  35.0 ± 0.7  -3.9 ± 0.7
C=CCN(C=S)OC(N)N>>C=CC/N=C/S.NC(N)=O  42.6 ± 0.7  -41.5 ± 0.7
C=CCN(C=S)OC(N)N>>NC(N)OC1CN=CSC1  57.9 ± 2.1  -44.0 ± 0.7
C=CCN(C=S)OC(N)N>>C=C/C=N\C=S.NC(N)O  67.3 ± 0.7  -15.7 ± 0.7
CC#CC1=CCCC1C>>C=CCCC=C=C=CC  62.3 ± 0.4  32.2 ± 0.4
CC#CC1=CCCC1C>>C.CC#CC1=CCC=C1  79.5 ± 0.4  17.4 ± 0.4
CC#CC1=CCCC1C>>CC#C[C@@]12CCC[C@@H]1C2  80.8 ± 2.0  9.3 ± 0.4